Lowest calculated barriers found (electronic energies, gas phase; reactants and products apart; closed-shell steps only)

Start: CC(=O)NCBr.CO

| product | barrier (kcal/mol) | reaction energy (kcal/mol) | kind |
|---|---|---|---|
| COC(C)(O)NCBr | 39 ± 1 | -2 ± 1 | addition |
| COC(C)=O.NCBr | 41 ± 1 | -4 ± 1 |  |

Start: C=C(CF)N=C=CN

| product | barrier (kcal/mol) | reaction energy (kcal/mol) | kind |
|---|---|---|---|
| N/C=C1/CC(CF)=N1 | 34 ± 1 | -11 ± 1 | ring closure (ring of 4) |
| C=C(CF)/N=C\[C]N | 48 ± 1 | 17 ± 1 | [1,2] hydrogen shift |
| CC1(CF)N=C1C=N | 50 ± 1 | 0 ± 1 |  |
| C/C(CF)=N\[C]C=N | 54 ± 1 | 11 ± 1 | [1,6] hydrogen shift |

Start: C=[N+](C)[O-].C[Si](C)(C)CBr

| product | barrier (kcal/mol) | reaction energy (kcal/mol) | kind |
|---|---|---|---|
| CN(CBr)OC[Si](C)(C)C | 28 ± 1 | -11 ± 1 |  |
| CN(CCBr)O[Si](C)(C)C | 43 ± 1 | -45 ± 1 |  |

Start: C=P(C)(C)C.CBr

| product | barrier (kcal/mol) | reaction energy (kcal/mol) | kind |
|---|---|---|---|
| CP(C)(C)(C)CBr | 27 ± 1 | -1 ± 1 | addition |
| CCBr.CP(C)C | 58 ± 1 | -28 ± 1 |  |

Start: O=CC(=O)C(=O)O[SiH3]

| product | barrier (kcal/mol) | reaction energy (kcal/mol) | kind |
|---|---|---|---|
| O=C1CO[SiH2]OC1=O | 43 ± 1 | -42 ± 1 |  |
| O=CC1O[SiH2]OC1=O | 52 ± 1 | -43 ± 1 |  |
| O=CC(=O)O[SiH3].[C-]#[O+] | 52 ± 1 | -3 ± 1 | loss of carbon monoxide |
| O=C([C]O)O[SiH3].[C-]#[O+] | 57 ± 1 | 45 ± 1 | loss of carbon monoxide |
| O=CC(=O)C=O.O=[SiH2] | 58 ± 1 | 49 ± 1 |  |
| O=C1O[SiH2]O/C1=C/O | 61 ± 2 | -46 ± 1 |  |

Start: CC(=O)O.OCCCBr

| product | barrier (kcal/mol) | reaction energy (kcal/mol) | kind |
|---|---|---|---|
| CC(O)(O)OCCCBr | 37 ± 1 | 1 ± 1 | addition |
| C.O=C(O)OCCCBr | 85 ± 1 | -6 ± 1 |  |

Start: C1=CCC=C1.N#CCCBr

| product | barrier (kcal/mol) | reaction energy (kcal/mol) | kind |
|---|---|---|---|
| BrCCC1=N[C@@H]2C=C[C@H]1C2 | 27 ± 1 | -4 ± 1 | [4+2] cycloaddition |
| BrCC=C=NC1C=CCC1 | 40 ± 1 | 9 ± 1 | addition |
| BrCC=C=NC1CC=CC1 | 45 ± 1 | 9 ± 1 | addition |
| N#C[C@@H](CBr)[C@H]1C=CCC1 | 49 ± 1 | -19 ± 1 | addition |
| N#CC[C@@H](Br)[C@H]1C=CCC1 | 52 ± 1 | -21 ± 1 | addition |
| N#CC[C@@H](Br)[C@@H]1C=CCC1 | 53 ± 1 | -22 ± 1 | addition |

Start: CBr.FB(F)F

| product | barrier (kcal/mol) | reaction energy (kcal/mol) | kind |
|---|---|---|---|
| F.FB(F)CBr | 64 ± 1 | 32 ± 1 |  |
| CF.FB(F)Br | 66 ± 1 | 28 ± 1 |  |
| CB(F)F.FBr | 103 ± 1 | 73 ± 1 |  |
| FBF.FCBr | 104 ± 1 | 55 ± 1 |  |